Calculated reactions, lowest barriers found (gas phase, no zero-point energy; reactants and products apart; closed-shell steps only)

Reactant: C/N=C1\COC1(C)C(C)=S
Product: C=N[C@@]12CO[C@]1(C)[C@@]2(C)S
Reaction energy: +18 ± 1 kcal/mol
Barrier: 60 ± 1 kcal/mol

Reactant: C/N=C1\COC1(C)C(C)=S
Product: C=C(C(C)=S)/C(CO)=N/C
Reaction energy: -4 ± 1 kcal/mol
Barrier: 61 ± 1 kcal/mol

---

Reactant: C=C=C(Br)/C(N=S)=N\O
Product: C=C1[S+]=NC([N-]O)=C1Br
Reaction energy: -25 ± 2 kcal/mol
Barrier: 13 ± 2 kcal/mol

Reactant: C=C=C(Br)/C(N=S)=N\O
Product: C=C/C(Br)=C(\N=O)N=S
Reaction energy: -3 ± 2 kcal/mol
Barrier: 27 ± 2 kcal/mol

Reactant: C=C=C(Br)/C(N=S)=N\O
Product: Br.C=C=C=C(N=O)N=S
Reaction energy: +40 ± 2 kcal/mol
Barrier: 48 ± 2 kcal/mol

Reactant: C=C=C(Br)/C(N=S)=N\O
Product: Cc1onc(N=S)c1Br
Reaction energy: -44 ± 2 kcal/mol
Barrier: 50 ± 2 kcal/mol

---

Reactant: CN(C)C.O/C=C/Oc1ccccc1
Product: CN(C)C.O=CCOc1ccccc1
Reaction energy: -9 ± 1 kcal/mol
Barrier: 14 ± 1 kcal/mol

---

Reactant: BO.C=CO
Product: OBCCO
Reaction energy: -33 ± 1 kcal/mol
Barrier: 16 ± 1 kcal/mol

Reactant: BO.C=CO
Product: C=COBO.[H][H]
Reaction energy: -27 ± 1 kcal/mol
Barrier: 26 ± 1 kcal/mol

Reactant: BO.C=CO
Product: OB/C=C/O.[H][H]
Reaction energy: -6 ± 1 kcal/mol
Barrier: 38 ± 1 kcal/mol

Reactant: BO.C=CO
Product: BOC(C)O
Reaction energy: -20 ± 1 kcal/mol
Barrier: 44 ± 1 kcal/mol

Reactant: BO.C=CO
Product: BOCCO
Reaction energy: -11 ± 1 kcal/mol
Barrier: 63 ± 1 kcal/mol